Computed activation energies (gas phase, electronic energies; relative to separate molecules; closed-shell steps only)

**C=COCC(=C)C(N)=O**

| product | barrier (eV) |
|---|---|
| C=C(CCC=O)C(N)=O | 1.55 ± 0.03 |
| C=C1C/C(=C(/N)O)CO1 | 3.05 ± 0.03 |
| C=CCOC=C.N=C=O | 3.53 ± 0.03 |

**N[C@@H](Cl)N1C[C@@H]1N**

| product | barrier (eV) |
|---|---|
| N/C=N\CC=[NH2+].[Cl-] | 0.32 ± 0.02 |

**C=CCO/C=C/C(F)F**

| product | barrier (eV) |
|---|---|
| C=CCC(C=O)C(F)F | 1.34 ± 0.03 |
| C=C=C.O=CCC(F)F | 2.65 ± 0.03 |
| FC(F)C1CC=COC1 | 3.02 ± 0.03 |
| FC(F)CC1C=CCO1 | 3.87 ± 0.03 |
| CC1CO/C1=C/C(F)F | 4.17 ± 0.03 |
| C=C1COC1CC(F)F | 4.35 ± 0.03 |

**CBCCCC.N#CC1=CS1**

| product | barrier (eV) |
|---|---|
| CBC[C@@H](CC)[C@H](C#N)C=S | 0.78 ± 0.09 |
| CBCC(CC)CC(=S)C#N | 0.92 ± 0.03 |

**C#CS/C(C)=C(\C)F**

| product | barrier (eV) |
|---|---|
| CC1=[S+][C-]=CC1(C)F | 2.20 ± 0.03 |
| C#C.C=C(F)C(C)=S | 2.33 ± 0.02 |

**N#CC1NCS1.P[C@@H]1C[C@@]12CO2**

| product | barrier (eV) |
|---|---|
| N=C(P[C@@H]1C[C@@]12CO2)[C@H]1NCS1 | 2.14 ± 0.04 |

**CC(C)(C)C1C=COC1**

| product | barrier (eV) |
|---|---|
| CC(C)(C)[C@@H]1C[C@@H]1C=O | 2.43 ± 0.02 |
| C/C(=C\C=O)C(C)(C)C | 2.83 ± 0.02 |

**C[C@@]1(F)CO[C@]12CO2**

| product | barrier (eV) |
|---|---|
| C[C@@]1(F)CO[C@H]1C=O | 2.34 ± 0.03 |
| C[C@@]1(F)CO[C@@H]1C=O | 2.41 ± 0.02 |